Easiest reactions found, calculated (gas phase, electronic energies; reactants and products apart; ±0.8 kcal/mol)

reaction, barrier, reaction energy (kcal/mol)
C=C(C)O[C@](C)([SiH3])[C@H](C)CCl>>C/C([SiH3])=C(\C)CCl.CC(C)=O  38  -3
C=C(C)O[C@](C)([SiH3])[C@H](C)CCl>>C=C([SiH3])C(C)CCl.CC(C)=O  38  -2
C=C(C)O[C@](C)([SiH3])[C@H](C)CCl>>C=C(C)O[SiH2][C@@H](C)[C@H](C)CCl  46  -42
C=C(C)O[C@](C)([SiH3])[C@H](C)CCl>>C=C(C)O.C=C([SiH3])C(C)CCl  56  +9
C=C(C)O[C@](C)([SiH3])[C@H](C)CCl>>C/C([SiH3])=C(\C)CCl.C=C(C)O  60  +8
OC1CS1.[SiH4]>>[H][H].[SiH3]OC1CS1  40  -16